Computed reactions, easiest found (gas phase, electronic energies; reactants and products apart; from a machine-learned potential, ±0.03 eV)

# CSC(=O)CS(C)(=O)=O.F
→ CSC(=O)CS(C)(=O)(O)F: ΔE 1.50 eV   Ea = 1.63 eV  (addition)
→ CS.CS(=O)(=O)CC(=O)F: ΔE 0.34 eV   Ea = 1.85 eV
→ CSC(O)(F)CS(C)(=O)=O: ΔE 0.09 eV   Ea = 1.91 eV  (addition)
→ CF.CSC(=O)CS(=O)O: ΔE 0.83 eV   Ea = 3.35 eV
# CSC(=O)Cc1ccco1.F
→ CSC(O)(F)Cc1ccco1: ΔE 0.04 eV   Ea = 1.53 eV  (addition)
→ CSC(=O)CC1(F)CC=CO1: ΔE -0.13 eV   Ea = 1.99 eV  (addition)
→ CSC(=O)CC1(F)C=CCO1: ΔE -0.04 eV   Ea = 2.05 eV  (addition)
→ CSC(=O)CC1=CCC(F)O1: ΔE -0.11 eV   Ea = 2.16 eV  (addition)
→ CSC(=O)CC1=CC(F)CO1: ΔE 0.13 eV   Ea = 2.16 eV  (addition)
→ CSC(=O)C[C@@H]1OC=C[C@H]1F: ΔE 0.19 eV   Ea = 2.18 eV  (addition)
→ CSC(=O)C[C@@H]1C=C[C@@H](F)O1: ΔE 0.01 eV   Ea = 2.42 eV  (addition)
# CSC(=O)CF.F
→ CSC(O)(F)CF: ΔE 0.02 eV   Ea = 1.56 eV  (addition)
→ CS.O=C(F)CF: ΔE 0.29 eV   Ea = 1.68 eV
# CSC(=O)Cc1ccc(Cl)cc1.F
→ CSC(O)(F)Cc1ccc(Cl)cc1: ΔE 0.04 eV   Ea = 1.54 eV  (addition)
→ CSC(=O)CC1(F)C=CC(Cl)=CC1: ΔE 0.88 eV   Ea = 2.68 eV  (addition)
→ CSC(=O)CC1=CC=C(Cl)CC1F: ΔE 0.84 eV   Ea = 2.68 eV  (addition)
→ CSC(=O)C[C@@H]1C=CC(Cl)=C[C@H]1F: ΔE 0.93 eV   Ea = 2.73 eV  (addition)
→ CSC(=O)CC1=CCC(F)(Cl)C=C1: ΔE 0.77 eV   Ea = 2.80 eV  (addition)
→ CSC(=O)CC1=C[C@@H](F)[C@H](Cl)C=C1: ΔE 0.92 eV   Ea = 2.90 eV  (addition)
→ CSC(=O)F.Cc1ccc(Cl)cc1: ΔE 0.11 eV   Ea = 3.20 eV